Isomers by computed energy, kcal/mol (electronic energies, gas phase; best shapes found; machine-learned potential)

CC[C@H]1CC[C@H](N)N1C < CCC(CC)=NC(C)N < C=C(CC)N(C)C(C)N < C=C([CH-]C)[NH+](C)C(C)N
0.0, 3.0 ± 0.6, 12.8 ± 0.6, 67.8 ± 0.6

CO[C@H](F)C(=O)[C@@H](N)C(N)=O < CO[C@H](F)C(=O)C(=N)[C@@H](N)O < CO[C@H](F)C(=O)[C@@](N)(O)C=N < CO[C@H](F)C(=O)[C@@]1(N)O[C@@H]1N < CO/C(F)=C(\O)[C@@]1(N)O[C@@H]1N
0.0, 29.4 ± 0.8, 31.0 ± 0.8, 39.7 ± 0.8, 51.9 ± 0.8

C/C=N\C(C)CCl < C=C(CCl)NCC < CC/N=C(/C)CCl
0.0, 0.4 ± 0.5, 0.5 ± 0.5

O[C@H]1O[C@@H]2CC[C@H]1O2 < O=C[C@H]1CC[C@@H](O)O1 < O[C@H]1OC=CC[C@H]1O < O[C@H]1O[C@H]2CO[C@@H]1C2 < OC(O)C1CC=CO1
0.0, 1.7 ± 0.3, 5.4 ± 0.3, 8.3 ± 0.3, 8.8 ± 0.3

O=CNCCSCCCl < NC[C@H]1SC[C@H](Cl)[C@@H]1O < NCCSCC(Cl)C=O
0.0, 2.1 ± 0.6, 16.9 ± 0.6

C/C=C(\N)C(CCC)C(=O)O < CCCC(C(=N)CC)C(=O)O < C/C=C([NH3+])/C(CCC)=C(/[O-])O
0.0, 0.9 ± 0.8, 42.0 ± 0.8